Reactions found by calculation (gas phase, electronic energies; reactants and products apart; closed-shell steps only)

C(=[CH2:3])[OH:4].COC[CH:1](C)[Cl:2]>>COC[CH:1](C)[CH2:3]C=[O:4].[ClH:2]
broken C1-Cl2, O4-H5; formed C1-C3, Cl2-H5
Ea = 266 ± 3 kJ/mol, ΔE -53 ± 3 kJ/mol

---

C(=[CH2:3])[OH:4].N#Cc1ccc(CCCl)[cH:1][cH:2]1>>N#CC1=CC=C(CCCl)[CH2:1][CH:2]1[CH2:3]C=[O:4]
broken O4-H5; formed C1-H5, C2-C3
Ea = 184 ± 4 kJ/mol, ΔE -4 ± 4 kJ/mol

C(=[CH2:3])[OH:4].N#Cc1ccc(CCCl)[cH:1][cH:2]1>>N#CC1=CC=C(CCCl)[CH:1]([CH2:3]C=[O:4])[CH2:2]1
broken O4-H5; formed C1-C3, C2-H5
Ea = 193 ± 4 kJ/mol, ΔE 2 ± 4 kJ/mol

---

ClCCOc1c[cH:2]cc[cH:1]1.O[CH:4]=[CH2:3]>>O[C@H:4]1[C@@H:1]2C=C[C@@H:2](C=C2OCCCl)[CH2:3]1
formed C1-C4, C2-C3
Ea = 171 ± 4 kJ/mol, ΔE 5 ± 4 kJ/mol

C(=[CH2:3])[OH:4].ClCCOc1ccc[cH:1][cH:2]1>>ClCCOC1=CC=C[CH2:1][CH:2]1[CH2:3]C=[O:4]
broken O4-H5; formed C1-H5, C2-C3
Ea = 187 ± 4 kJ/mol, ΔE -4 ± 4 kJ/mol

C(=[CH2:3])[OH:4].ClCCOc1cc[cH:2][cH:1]c1>>ClCCOC1=C[CH2:1][CH:2]([CH2:3]C=[O:4])C=C1
broken O4-H5; formed C1-H5, C2-C3
Ea = 207 ± 4 kJ/mol, ΔE 1 ± 4 kJ/mol

C(=[CH2:3])[OH:4].ClCCO[c:1]1cccc[cH:2]1>>ClCCO[C@@H:1]1C=CC=C[C@H:2]1[CH2:3]C=[O:4]
broken O4-H5; formed C1-H5, C2-C3
Ea = 223 ± 4 kJ/mol, ΔE 21 ± 4 kJ/mol

ClCCOc1c[cH:2]cc[cH:1]1.OC=[CH2:3]>>O/C=[CH:3]/[CH:2]1C=C[CH2:1]C(OCCCl)=C1
broken C3-H4; formed C1-H4, C2-C3
Ea = 257 ± 4 kJ/mol, ΔE 40 ± 4 kJ/mol

ClCCO[c:1]1cc[cH:2]cc1.OC=[CH2:3]>>O/C=[CH:3]/[C:1]1(OCCCl)C=C[CH2:2]C=C1
broken C3-H4; formed C1-C3, C2-H4
Ea = 266 ± 4 kJ/mol, ΔE 56 ± 4 kJ/mol

---

C=C[OH:3].ClC[CH2:1][Br:2]>>C=C[O:3][CH2:1]CCl.[BrH:2]
broken C1-Br2, O3-H4; formed C1-O3, Br2-H4
Ea = 222 ± 2 kJ/mol, ΔE 21 ± 2 kJ/mol

ClC[CH2:1]Br.O[CH:3]=[CH2:2]>>O[C@@H:3]([C@H:1](Br)CCl)[CH3:2]
broken C1-H4; formed C1-C3, H4-C2
Ea = 305 ± 2 kJ/mol, ΔE -109 ± 2 kJ/mol

C(=[CH2:2])[OH:3].ClC[CH2:1]Br>>ClC[CH:1](Br)[CH2:2][CH-][OH2+:3]
broken C1-H4; formed C1-C2, H4-O3
Ea = 394 ± 2 kJ/mol, ΔE 244 ± 2 kJ/mol

Cl[CH2:1]CBr.O[CH:3]=[CH2:2]>>O[CH2:3][CH2:2][CH:1](Cl)CBr
broken C1-H4; formed C1-C2, H4-C3
Ea = 395 ± 2 kJ/mol, ΔE -86 ± 2 kJ/mol

---

CC(Cl)[SiH3:1].O[CH:3]=[CH2:2]>>CC(Cl)[SiH2:1][CH2:2][CH2:3]O
broken Si1-H4; formed Si1-C2, H4-C3
Ea = 208 ± 2 kJ/mol, ΔE -117 ± 2 kJ/mol

C=[CH:2][OH:3].CC(Cl)[SiH3:1]>>C=[CH2:2].CC(Cl)[SiH2:1][OH:3]
broken Si1-H4, C2-O3; formed Si1-O3, H4-C2
Ea = 218 ± 2 kJ/mol, ΔE -158 ± 2 kJ/mol

---

OB(CCCl)[OH:1].O[CH:3]=[CH2:2]>>OB(CCCl)[O:1][CH:3](O)[CH3:2]
broken O1-H4; formed O1-C3, H4-C2
Ea = 165 ± 3 kJ/mol, ΔE -88 ± 3 kJ/mol

C=C[OH:3].O[B:2](O)[CH2:1]CCl>>C=C[O:3][B:2](O)O.ClC[CH3:1]
broken C1-B2, O3-H4; formed C1-H4, B2-O3
Ea = 182 ± 3 kJ/mol, ΔE -115 ± 3 kJ/mol

OB(CCCl)[OH:1].O[CH:3]=[CH2:2]>>OB(CCCl)[O:1][CH2:2][CH2:3]O
broken O1-H4; formed O1-C2, H4-C3
Ea = 274 ± 3 kJ/mol, ΔE -35 ± 3 kJ/mol

---

CC([NH:1]CCCl)=[O:2].O[CH:4]=[CH2:3]>>C/C(=[N:1]/CCCl)[O:2][CH:4](O)[CH3:3]
broken N1-H5; formed O2-C4, H5-C3
Ea = 188 ± 3 kJ/mol, ΔE -15 ± 3 kJ/mol

ClCCNC([CH3:1])=[O:2].O[CH:4]=[CH2:3]>>O[CH:4]([O:2]C(NCCCl)=[CH2:1])[CH3:3]
broken C1-H5; formed O2-C4, H5-C3
Ea = 189 ± 3 kJ/mol, ΔE 22 ± 3 kJ/mol

ClCCNC([CH3:1])=[O:2].O[CH:4]=[CH2:3]>>O[CH2:4][CH2:3][O:2]C(NCCCl)=[CH2:1]
broken C1-H5; formed O2-C3, H5-C4
Ea = 248 ± 3 kJ/mol, ΔE 59 ± 3 kJ/mol

CC([NH:1]CCCl)=[O:2].O[CH:4]=[CH2:3]>>C/C(=[N:1]/CCCl)[O:2][CH2:3][CH2:4]O
broken N1-H5; formed O2-C3, H5-C4
Ea = 269 ± 3 kJ/mol, ΔE 18 ± 3 kJ/mol

---

C(=[CH2:3])[OH:4].C[C:1](OCCCl)=[O:2]>>C[C:1](OCCCl)([OH:2])[CH2:3]C=[O:4]
broken O4-H5; formed C1-C3, O2-H5
Ea = 108 ± 3 kJ/mol, ΔE -22 ± 3 kJ/mol

C[C:2](=O)[O:1]CCCl.O[CH:4]=[CH2:3]>>C[C:2](=O)[CH2:3][CH:4](O)[O:1]CCCl
broken O1-C2; formed O1-C4, C2-C3
Ea = 220 ± 3 kJ/mol, ΔE -54 ± 3 kJ/mol